Lowest calculated barriers found (gas phase, no zero-point energy; reactants and products apart; closed-shell steps only)

product, barrier, reaction energy (kcal/mol)

C=C/C=C(\C)S.N/N=C(\O)S
C/C(S)=C\C(C)S/C(O)=N/N	31.4 ± 0.8	-22.1 ± 0.8  (addition)
C[C@]1(S)C=CC[C@@](O)(S)N1N	37.6 ± 0.8	-24.0 ± 0.8  ([4+2] cycloaddition)
C=C=C[C@](C)(S)N(N)[C@H](O)S	66.5 ± 0.8	15.7 ± 0.8  (addition)
C/C(S)=C\CCN/N=C(\O)S	74.9 ± 0.8	-16.7 ± 0.8  (addition)

CC(=O)C/C=N/C1CC1
CC(=O)CC1CCC=N1	49.4 ± 2.1	-25.9 ± 0.6  ([1,3] shift of a group)
CC(=O)/C=C/NC1CC1	57.6 ± 0.6	-3.2 ± 0.6  ([1,3] hydrogen shift)
C/C(O)=C/C=N/C1CC1	65.2 ± 0.6	-3.7 ± 0.6  ([1,3] hydrogen shift)

CO[C@H](C)[C@@]1(S)CN1
COC(C)C(=S)CN	32.0 ± 0.6	-8.8 ± 0.6
CNC(=S)C(C)OC	61.8 ± 0.6	-27.9 ± 0.6
COC(C)C(=N)CS	62.5 ± 2.1	-15.8 ± 0.6
COC(C)C1=NC1.S	64.4 ± 0.6	28.5 ± 0.6  (loss of hydrogen sulfide)
CO/C(C)=C(\S)CN	67.0 ± 0.6	-9.0 ± 0.6

BC1=C([C@H](O)F)[C@H]1O
[BH2-]=C=C(C=[OH+])C(O)F	15.6 ± 0.6	-2.9 ± 0.6  (ring opening)
BC1=CC/1=C(/O)F.O	68.2 ± 0.6	29.3 ± 0.6  (loss of water)
B=C=C(CO)C(O)F	73.4 ± 2.1	2.3 ± 0.6

C=C(N)C(C)(C)CS
CC1(C)CSC1(C)N	27.5 ± 0.6	-6.1 ± 0.6
CC(=N)C(C)(C)CS	62.9 ± 0.6	-5.7 ± 0.6  ([1,3] hydrogen shift)
[CH-]=C([NH3+])C(C)(C)CS	74.0 ± 0.6	69.6 ± 0.6  ([1,3] hydrogen shift)
C=C(N)C(C)C.C=S	75.7 ± 0.6	27.0 ± 0.6
C=C(N)C(C)(S)CC	84.7 ± 0.6	-1.3 ± 0.6

CC1CSCS1
[CH2-][S+]1SCC1C	68.1 ± 2.1	43.5 ± 0.4  ([1,2] shift of a group)
C/C=C/SCS	71.6 ± 0.4	18.9 ± 0.4
C=S.CC1CS1	71.9 ± 2.0	41.6 ± 0.4
C=CCSCS	73.5 ± 2.0	22.1 ± 0.4
C1SS1.C=CC	73.9 ± 2.0	36.6 ± 0.4  (loss of propene)
C=C(C)SCS	76.1 ± 0.4	17.7 ± 0.4
C/C=C/S.C=S	80.1 ± 0.4	44.7 ± 0.4